Loss of ethane: 4 computed examples (gas phase, electronic energies; products apart; closed-shell steps only; ±0.03 eV)

barrier, reaction energy in eV
CCO/N=C(/C)C(N)C=N>>C/C(N=O)=C(\N)C=N.CC  3.35  0.55
CCC(S)=C=C(C)N>>CC.CC(N)=C=C=S  3.36  0.40
C=C(S)[Si](C)(CC)CC>>C=C(S)/[Si](C)=C\C.CC  4.19  2.20
CCCC(CC)NCC>>CC.CCC/C=N\CC  4.53  0.75